Hydrogen shift: 10 computed examples (electronic energies, gas phase; closed-shell steps only; from a machine-learned potential, ±0.6 kcal/mol)

barrier, reaction energy in kcal/mol
- CC1CC=C(F)C(=O)N1C → CC1C=CC(F)=C([O-])[NH+]1C: 62, +36
- C=C1CC(=O)N(O)C1C → C=C1C=C([O-])[NH+](O)C1C: 73, +24
- C=COCN1CSC(C)C1 → C=COC[NH+]1CS[C-](C)C1: 80, +71
- CC1=CNC2=C1CN2 → CC1=C[N-]C2=C1C[NH2+]2: 69, +27
- O=CNC1=CNCN1 → O=CNC1=C[N-]C[NH2+]1: 61, +28
- OC1=C(Cl)OCC1 → OC1=C(Cl)[OH+]C[CH-]1: 80, +66
- O=C(Cl)C1CC=NN1 → O=C(Cl)C1C=C[N-][NH2+]1: 63, +38
- O=C1[C@H](O)CO[C@]1(O)Cl → [O-]C1=C(O)C[OH+]C1(O)Cl: 74, +58
- CC1CC=C(F)C(=O)N1C → CC1=[N+](C)C([O-])=C(F)CC1: 67, +36
- CC1(Br)CCCC2=CCCN21 → CC1(Br)CCC=C2[CH-]CC[NH+]21: 85, +63